Isomers by computed energy, kcal/mol (gas phase, no zero-point energy; best shapes found; machine-learned potential, ±0.7 kcal/mol)

| isomer | energy |
|---|---|
| C=N/C(C#CCF)=C(\C)C#N | 0.0 |
| C=N[C@@]1(C#CCF)C[C@@H]1C#N | 12.6 |
| C=NC(=C=C=CF)C(C)C#N | 14.7 |
| C[C@@H](C#N)C1=NC[C@@H](F)C#C1 | 20.9 |

---

| isomer | energy |
|---|---|
| O=C1CCC1c1ccc(F)cc1 | 0.0 |
| O=C[C@@H]1C[C@@H]1c1ccc(F)cc1 | 6.9 |
| C=CC(=O)/C=C1/C=CC(F)=CC1 | 23.6 |
| O=C1C=C2C=CC(F)(C=C2)CC1 | 42.6 |

---

| isomer | energy |
|---|---|
| CC1(C)CC=NC1=O | 0.0 |
| C[C@]12C[C@H](C1)NC2=O | 13.9 |
| CC1(C(N)=O)C=CC1 | 17.5 |
| C[C@]12C[C@H](C1)N=C2O | 29.3 |

---

| isomer | energy |
|---|---|
| CCN(/C=C/C=S)CS | 0.0 |
| CCN(CS)C1CC1=S | 29.1 |
| CCN(CS)[C@@]12C[C@@H]1S2 | 34.2 |
| CC[NH+](C[S-])C1CC1=S | 52.1 |

---

| isomer | energy |
|---|---|
| CCN(C(C)=O)C(C)CS | 0.0 |
| C/C=N/[C@@](C)(O)[C@H](C)CS | 14.9 |
| CCN1O[C@@]1(C)[C@H](C)CS | 56.9 |

---

| isomer | energy |
|---|---|
| C/N=C(/NCC=N)C(C)=O | 0.0 |
| C=N/C(=N\CCN)C(C)=O | 4.3 |
| CC(=O)C1=NCCNN1C | 8.9 |
| C/C(O)=C1\N=CCNN1C | 18.5 |
| C=C(O)C1=NCCNN1C | 21.5 |
| C=NC(C(C)=O)N(C)N=C | 31.4 |